Computed reactions and barriers (electronic energies, gas phase; reactants and products apart; closed-shell steps only)

C[C@H]1COC[C@@:1]([CH3:2])([F:3])N1C → CC1COC[C:1](=[CH2:2])N1C.[FH:3] (loss of hydrogen fluoride): broken C1–F3, C2–H4; formed F3–H4; Ea = 33 ± 1 kcal/mol, energy change 17 ± 1 kcal/mol

C[C@H]1COC[C@:1](F)([CH3:2])[N:3]1C → CC(COC[C:1](F)=[CH2:2])[NH:3]C (rearrangement): broken C1–N3, C2–H4; formed N3–H4; Ea = 75 ± 1 kcal/mol, energy change 28 ± 1 kcal/mol

C[C@@]1(F)COC[C@H:2]([CH3:1])[N:3]1C → CC(F)(COC[CH:2]=[CH2:1])[NH:3]C (rearrangement): broken C1–H4, C2–N3; formed N3–H4; Ea = 77 ± 1 kcal/mol, energy change 18 ± 1 kcal/mol

C[C@@H]1N(C)[C@](C)(F)[CH2:3][O:2][CH2:1]1 → CC(N(C)C(C)(F)[CH3:3])[CH:1]=[O:2] (rearrangement): broken C1–H4, O2–C3; formed C3–H4; Ea = 96 ± 2 kcal/mol, energy change 6 ± 1 kcal/mol

C[C@@H]1N(C)[C@](C)(F)[CH2:3][O:2][CH2:1]1 → CC(N(C)C(C)(F)[CH:3]=[O:2])[CH3:1] (rearrangement): broken C1–O2, C3–H4; formed C1–H4; Ea = 101 ± 2 kcal/mol, energy change 6 ± 1 kcal/mol

CC#C[C:1](C)=C=[CH:2][NH:3][CH3:4] → CC#C[CH:1](C)C#[CH:2].[NH:3]=[CH2:4] (fragmentation): broken C2–N3, C4–H5; formed C1–H5; Ea = 56 ± 1 kcal/mol, energy change 25 ± 1 kcal/mol

CC(=C=[CH:2][NH:3]C)C#[C:1]C → CC(=C=[C:1](C)[NH:3]C)C#[CH:2] ([1,5] shift of a group): broken C2–N3; formed C1–N3; Ea = 62 ± 1 kcal/mol, energy change 1 ± 1 kcal/mol

CNC=[C:4]=C(C)[C:3]#[C:2][CH3:1] → CN/C=[C:4]1C(C)=[C:3]\1[CH:2]=[CH2:1] (rearrangement): broken C1–H5; formed C2–H5, C3–C4; Ea = 80 ± 1 kcal/mol, energy change 10 ± 1 kcal/mol

CC(=O)N=[C:4]=C(Br)[S:3]/[N:2]=[CH:1]/C → CC(=O)/N=[CH:4]\C(Br)=[S:3].C[C:1]#[N:2] (fragmentation): broken C1–H5, N2–S3; formed C4–H5; Ea = 34 ± 1 kcal/mol, energy change -14 ± 1 kcal/mol

F[CH:1]([SH:2])[O:3]CS.N#CCCNN → F[CH:1]=[S:2].N#CCCNN.SC[OH:3] (fragmentation): broken C1–O3, S2–H4; formed O3–H4; Ea = 45 ± 1 kcal/mol, energy change 16 ± 1 kcal/mol

FC(S)OC[SH:3].NNCC[C:2]#[N:1] → NNCC[C:2](=[NH:1])[S:3]COC(F)S (addition): broken S3–H4; formed N1–H4, C2–S3; Ea = 50 ± 1 kcal/mol, energy change -4 ± 1 kcal/mol

ON/[CH:4]=C/[CH2:3][O:2][CH3:1] → ON[CH2:4]C=[CH2:3].[CH2:1]=[O:2] (loss of formaldehyde): broken C1–H5, O2–C3; formed C4–H5; Ea = 50 ± 1 kcal/mol, energy change 12 ± 1 kcal/mol

COC/[CH:1]=C/[NH:2]O → COC[CH2:1]/C=[N:2]/O ([1,3] hydrogen shift): broken N2–H3; formed C1–H3; Ea = 56 ± 1 kcal/mol, energy change -14 ± 1 kcal/mol

COC/C=[CH:1]/[NH:2][OH:3] → COCC=[C:1]=[NH:2].[OH2:3] (loss of water): broken C1–H4, N2–O3; formed O3–H4; Ea = 73 ± 1 kcal/mol, energy change -19 ± 1 kcal/mol

C[O:1][CH2:2]/C=C/[NH:3]O → C[OH:1].O/[N:3]=C\C=[CH2:2] (loss of methanol): broken O1–C2, N3–H4; formed O1–H4; Ea = 76 ± 1 kcal/mol, energy change 0 ± 1 kcal/mol

C/N=C/[CH2:3]N=[O:4].N=C1P[C:2]1=[CH2:1] → C/N=C/[CH:3]=N/[O:4][CH2:1][CH:2]1PC1=N (addition): broken C3–H5; formed C1–O4, C2–H5; Ea = 25 ± 1 kcal/mol, energy change -43 ± 1 kcal/mol

C/N=C/[CH2:3]N=[O:4].N=C1P[C:2]1=[CH2:1] → C/N=C/[CH:3]=N\[O:4][C:2]1([CH3:1])PC1=N (addition): broken C3–H5; formed C1–H5, C2–O4; Ea = 31 ± 1 kcal/mol, energy change -42 ± 1 kcal/mol

C/[N:3]=[CH:4]/CN=O.P1C(=[CH2:1])C1=[NH:2] → C[N:3]1[NH:2]C2=[PH]=C2[CH2:1][CH:4]1CN=O ([5+2] cycloaddition): formed C1–C4, N2–N3; Ea = 35 ± 1 kcal/mol, energy change -6 ± 1 kcal/mol

N=C1P[C:2]1=[CH2:1].O=NC/[CH:4]=N/[CH3:3] → N=C1P[C@@:2]1([CH3:1])[C@@H:4](CN=O)N=[CH2:3] (addition): broken C3–H5; formed C1–H5, C2–C4; Ea = 36 ± 1 kcal/mol, energy change -29 ± 1 kcal/mol

C/N=[CH:3]/CN=O.P1C(=[CH2:1])C1=[NH:2] → C/N=[C:3](/CN=O)[NH:2]C1=[PH]=C1[CH3:1] (addition): broken C3–H4; formed C1–H4, N2–C3; Ea = 38 ± 1 kcal/mol, energy change -30 ± 1 kcal/mol

CC1N[PH:3]N1S.CO/[CH:1]=[CH:2]/NO → CO[CH2:1][C@H:2](NO)[P:3]1N[C@H](C)N1S (addition): broken P3–H4; formed C1–H4, C2–P3; Ea = 29 ± 1 kcal/mol, energy change -27 ± 1 kcal/mol

CC1N[PH:3]N1S.CO/[CH:1]=[CH:2]/NO → CO[C@@H:1]([CH2:2]NO)[P:3]1N[C@H](C)N1S (addition): broken P3–H4; formed C1–P3, C2–H4; Ea = 35 ± 1 kcal/mol, energy change -26 ± 1 kcal/mol

FCC(=[CH2:1])[CH:2]1CC[N:3]1[CH3:4] → FC/C([CH3:1])=[CH:2]/CC[N:3]=[CH2:4] (rearrangement): broken C2–N3, C4–H5; formed C1–H5; Ea = 43 ± 1 kcal/mol, energy change -10 ± 1 kcal/mol

FCC(=[CH2:1])[CH:2]1CC[N:3]1[CH3:4] → FC/C([CH3:1])=[CH:2]\CC[N:3]=[CH2:4] (rearrangement): broken C2–N3, C4–H5; formed C1–H5; Ea = 47 ± 1 kcal/mol, energy change -10 ± 1 kcal/mol

C=C(CF)[CH:1]1[CH2:2][CH2:3][N:4]1C → C=C(CF)/[CH:1]=[N:4]/C.[CH2:2]=[CH2:3] (retro-[2+2] cycloaddition): broken C1–C2, C3–N4; Ea = 65 ± 2 kcal/mol, energy change 10 ± 1 kcal/mol